Computed reactant, transition state and product (electronic energies, gas phase; from a machine-learned potential, ±1.1 kcal/mol)

CC(=O)Cc1cccc(CC(F)(F)F)c1 → C/C(O)=C\c1cccc(CC(F)(F)F)c1 ([1,3] hydrogen shift)

26
reactant, positions in Å
C 1.30 1.60 -0.93
C 2.29 0.83 -0.33
C 2.04 -0.49 0.02
C 0.79 -1.06 -0.23
C -0.19 -0.29 -0.84
C 0.05 1.04 -1.19
C -1.04 1.87 -1.81
C 0.51 -2.47 0.20
C 0.39 -2.58 1.72
C -0.65 -1.72 2.38
O 1.13 -3.31 2.35
C -1.93 2.51 -0.78
F -2.55 1.60 -0.01
F -1.25 3.33 0.03
F -2.89 3.25 -1.36
H 1.49 2.63 -1.19
H 3.26 1.27 -0.13
H 2.81 -1.08 0.49
H -1.16 -0.72 -1.05
H -0.63 2.68 -2.42
H -1.69 1.26 -2.45
H 1.30 -3.15 -0.11
H -0.43 -2.81 -0.23
H -0.44 -0.67 2.21
H -1.63 -1.93 1.95
H -0.67 -1.93 3.45

26
transition state, 64.7 kcal/mol above the reactant
C 1.08 1.75 -0.94
C 2.01 1.11 -0.14
C 1.80 -0.21 0.26
C 0.65 -0.90 -0.13
C -0.27 -0.24 -0.95
C -0.07 1.07 -1.35
C -1.12 1.78 -2.17
C 0.42 -2.28 0.32
C 0.44 -2.65 1.71
C 0.10 -1.84 2.90
O 0.80 -3.87 1.81
C -2.12 2.51 -1.31
F -2.77 1.68 -0.48
F -1.55 3.46 -0.57
F -3.05 3.11 -2.07
H 1.24 2.77 -1.25
H 2.91 1.63 0.16
H 2.55 -0.71 0.86
H -1.17 -0.76 -1.25
H -0.67 2.52 -2.83
H -1.68 1.07 -2.78
H 1.04 -3.63 0.58
H -0.40 -2.81 -0.17
H 0.39 -0.80 2.73
H -0.98 -1.86 3.02
H 0.57 -2.22 3.80

26
product, +8.9 kcal/mol relative to the reactant
C 0.93 1.90 -0.80
C 1.80 1.30 0.09
C 1.62 -0.02 0.48
C 0.54 -0.76 -0.01
C -0.32 -0.15 -0.92
C -0.14 1.17 -1.32
C -1.11 1.81 -2.28
C 0.30 -2.16 0.37
C 0.43 -2.69 1.60
C 0.77 -1.98 2.86
O 0.22 -4.02 1.84
C -2.25 2.52 -1.58
F -2.96 1.68 -0.82
F -1.82 3.51 -0.79
F -3.09 3.06 -2.47
H 1.07 2.93 -1.10
H 2.65 1.86 0.48
H 2.33 -0.49 1.14
H -1.16 -0.71 -1.32
H -0.61 2.56 -2.90
H -1.56 1.07 -2.94
H 0.05 -4.46 1.00
H -0.04 -2.82 -0.43
H 0.66 -0.91 2.75
H 0.09 -2.33 3.64
H 1.78 -2.21 3.18

Bond lengths, start to saddle to product (Å; atoms in order): C8-H22 1.09, 1.50, 2.40; O11-H22 2.47, 1.28, 0.96